Isomers by computed energy, kcal/mol (gas phase, electronic energies; best shapes found)

O=CN/C=C\Cl < ClC1NC=CO1 < O=CC/N=C\Cl
0.0, 14.9 ± 0.5, 16.4 ± 0.5

---

CCCB(P)Br < CCC(P)BBr < CCC1[Br+][BH-]1P < CC(BP)CBr
0.0, 7.6 ± 0.4, 29.5 ± 0.4, 32.2 ± 0.4

---

C=CCC[SiH2]OC < C=C(O)CC[SiH2]C < COC1CC[SiH2]C1 < C=C(CC[SiH3])OC
0.0, 10.8 ± 0.5, 12.2 ± 0.5, 30.3 ± 0.5

---

CC[C@]1(F)NCC[C@@H]1CO < C[C@H]1OC[C@H](CCN)[C@@H]1F < C[C@H]1OC[C@@H](CCN)[C@@H]1F < CC[C@]1(F)OC[C@@H]1CCN < C/C=C(\F)C(CO)CCN < C[C@H]1[C@H](F)[C@H](CO)[C@H]1CN < CC[C@]1(F)[C@@H](CCN)[C@H]1O
0.0, 10.4 ± 0.7, 11.2 ± 0.7, 17.8 ± 0.7, 20.3 ± 0.7, 22.3 ± 0.7, 29.0 ± 0.7

---

CC(C)(C)/C=C1\CCN1 < CC(C)(C)C#CCCN < CC(C)CC#CCCN < CC1(C)C/C1=C/CCN
0.0, 2.6 ± 0.6, 3.6 ± 0.6, 10.2 ± 0.6

---

Cc1cc(F)c(N)c(F)n1 < CC1=C=C(F)C(N)C(F)=N1 < CC1=C=C(F)C(=[NH2+])C(F)[N-]1 < CC1=NC(F)(F)C(N)C#C1 < C/C(C#CF)=N/C(F)=C/N < CC1=N[C@]2(F)C1=C(F)[C@@H]2N
0.0, 78.9 ± 0.7, 80.7 ± 2.1, 84.8 ± 0.7, 85.1 ± 0.7, 103.5 ± 0.7

---

C=C1CN=C/C1=C\C < C=CC(C#CC)N=C < C=C=C=C(C)/C=N\C < CC1C#CCCN=C1 < C=C=C1[C@H](C)[C@H]1N=C
0.0, 39.8 ± 0.6, 44.3 ± 0.6, 45.7 ± 0.6, 53.9 ± 0.6

---

C=C(C)OC(=C)S[SiH2]OC < CO/C=C(/C)CC(=O)S[SiH3] < CO[C@H]1C=C(S[SiH3])O[C@H]1C < C=C(O/C(C)=C\OC)S[SiH3]
0.0, 11.1 ± 0.7, 20.0 ± 0.7, 40.8 ± 0.7

---

NCC1C=CC/C1=C/F < FC[C@]12CC=C[C@H]1CN2 < F/C=C1/CC[C@H]2NC[C@@H]12
0.0, 6.1 ± 0.6, 7.8 ± 0.6

---

CC(Cl)CS < CC(S)CCl < SCCCCl
0.0, 0.9 ± 0.3, 1.9 ± 0.3